Calculated reactions and barriers (gas phase, no zero-point energy; products apart; closed-shell steps only)

CCC1=CCC(=[CH2:1])[CH:2]1[CH2:3][CH2:4]C>>CCC1=CCC([CH3:1])=[CH:2]1.C[CH:4]=[CH2:3]
broken C2-C3, C4-H5; formed C1-H5
Ea = 55.8 ± 0.5 kcal/mol   ΔE = +18.2 ± 0.5 kcal/mol

CCC[CH:3]1C(CC)=CC[C:2]1=[CH2:1]>>CCC[C@@:3]12C(CC)=CC[C@@H:2]1[CH2:1]2
broken C3-H4; formed C1-C3, C2-H4
Ea = 68.3 ± 2.1 kcal/mol   ΔE = +4.4 ± 0.4 kcal/mol

CCCC1C(CC)=C[CH2:3][C:2]1=[CH2:1]>>CCC[C@@H]1C(CC)=C[C@H:3]2[CH2:1][C@@H:2]12
broken C3-H4; formed C1-C3, C2-H4
Ea = 70.5 ± 2.1 kcal/mol   ΔE = +6.4 ± 0.4 kcal/mol